Computed reactant, transition state and product (gas phase, electronic energies; machine-learned potential, ±0.03 eV)

FC1=C2CC(CS)(C1)OCS2 → C=O.F[C@@]12C[C@]1(CS)CC2=S (loss of formaldehyde)

20
reactant, positions in Å
F -2.829 1.181 -0.840
C -1.744 0.988 -0.104
C -0.675 1.802 -0.071
C 0.397 1.054 0.709
C 0.107 -0.322 0.116
C 0.965 -1.494 0.541
S 0.929 -1.861 2.316
C -1.417 -0.401 0.379
O 0.222 -0.226 -1.340
C 0.837 0.916 -1.881
S -0.095 2.525 -1.562
H 0.222 1.048 1.784
H 1.401 1.427 0.523
H 2.007 -1.271 0.313
H 0.689 -2.380 -0.027
H -0.285 -2.420 2.340
H -1.647 -0.598 1.427
H -1.909 -1.140 -0.253
H 0.859 0.780 -2.958
H 1.850 1.045 -1.502

20
transition state, 1.68 eV above the reactant
F -2.710 1.042 -0.985
C -1.648 0.885 -0.212
C -0.585 1.725 -0.174
C 0.445 1.085 0.765
C 0.033 -0.313 0.545
C 0.916 -1.487 0.646
S 0.931 -1.952 2.417
C -1.461 -0.415 0.513
O 0.359 -0.318 -1.631
C 0.939 0.633 -2.188
S -0.125 2.870 -1.316
H 0.329 1.418 1.800
H 1.467 1.282 0.443
H 1.944 -1.241 0.393
H 0.577 -2.320 0.039
H -0.289 -2.501 2.435
H -1.927 -0.480 1.503
H -1.794 -1.259 -0.096
H 0.564 1.019 -3.137
H 1.921 0.976 -1.853

20
product, 0.75 eV relative to the reactant
F -1.622 0.246 -1.549
C -1.152 0.507 -0.318
C -0.364 1.692 0.028
C 0.407 0.936 1.116
C -0.295 -0.345 0.664
C 0.353 -1.668 0.459
S 0.804 -2.445 2.040
C -1.762 -0.158 0.885
O 1.837 0.059 -1.816
C 1.474 0.900 -2.606
S -0.151 3.117 -0.693
H 0.232 1.246 2.143
H 1.472 0.951 0.886
H 1.287 -1.551 -0.087
H -0.292 -2.334 -0.111
H -0.442 -2.531 2.521
H -2.137 0.431 1.712
H -2.372 -1.004 0.596
H 0.531 0.801 -3.159
H 2.074 1.800 -2.800

Bond lengths, start to saddle to product (Å; atoms in order): C5–O9 1.46, 2.20, 3.30; C10–S11 1.89, 2.63, 3.35; C2–C5 2.28, 2.20, 1.56


CN[C@@]1(C)C[C@H](C)C1 → C/N=C(\C)CC(C)C

23
reactant, positions in Å
C -2.367 -0.186 -1.396
N -1.740 -0.345 -0.091
C -0.503 0.408 0.090
C -0.783 1.895 0.049
C 0.698 -0.091 -0.776
C 1.163 -0.961 0.412
C 2.641 -0.997 0.729
C 0.243 -0.126 1.333
H -2.834 0.794 -1.467
H -3.152 -0.931 -1.501
H -1.674 -0.294 -2.240
H -1.550 -1.327 0.065
H 0.126 2.451 0.281
H -1.120 2.210 -0.938
H -1.551 2.155 0.777
H 0.459 -0.596 -1.711
H 1.407 0.713 -0.979
H 0.781 -1.980 0.313
H 2.835 -1.529 1.661
H 3.030 0.017 0.834
H 3.203 -1.491 -0.065
H -0.371 -0.652 2.063
H 0.800 0.666 1.836

23
transition state, 3.08 eV above the reactant
C -2.610 0.130 -1.315
N -1.440 -0.204 -0.540
C -0.717 0.634 0.156
C -1.299 1.956 0.534
C 1.358 -0.657 -1.247
C 1.188 -1.015 0.217
C 2.464 -1.377 0.989
C 0.538 0.207 0.836
H -3.205 0.892 -0.820
H -3.216 -0.761 -1.443
H -2.294 0.490 -2.298
H -0.837 -0.927 -0.942
H -0.588 2.522 1.129
H -1.556 2.534 -0.352
H -2.211 1.814 1.118
H 1.668 -1.496 -1.874
H 2.065 0.171 -1.360
H 0.505 -1.869 0.322
H 2.270 -1.641 2.033
H 3.160 -0.536 0.966
H 2.954 -2.222 0.507
H 0.300 0.116 1.910
H 1.243 1.039 0.756

23
product, -0.50 eV relative to the reactant
C -2.794 0.211 -1.092
N -1.480 -0.159 -0.598
C -0.854 0.644 0.164
C -1.370 1.988 0.630
C 1.546 -0.868 -1.306
C 1.108 -1.028 0.146
C 2.286 -1.457 1.012
C 0.509 0.264 0.685
H -3.325 0.939 -0.475
H -3.402 -0.688 -1.170
H -2.694 0.623 -2.096
H 0.709 -0.579 -1.937
H -0.641 2.477 1.271
H -1.577 2.640 -0.217
H -2.297 1.877 1.193
H 1.959 -1.801 -1.690
H 2.323 -0.104 -1.383
H 0.335 -1.797 0.187
H 1.983 -1.614 2.047
H 3.069 -0.695 1.003
H 2.723 -2.384 0.643
H 0.428 0.213 1.777
H 1.195 1.097 0.489

Bond lengths, start to saddle to product (Å; atoms in order): N2–H12 1.01, 1.02, 2.60; C3–C5 1.56, 2.82, 3.19; C5–H12 2.70, 2.23, 1.09


C=C(C)C#CS → C=C(C)C=C=S

12
reactant, positions in Å
C 0.025 -0.528 1.839
C 0.304 -0.115 0.595
C 1.707 0.008 0.071
C -0.752 0.235 -0.307
C -1.602 0.529 -1.119
S -2.807 1.060 -2.177
H 0.820 -0.790 2.522
H -0.995 -0.607 2.183
H 2.430 -0.278 0.832
H 1.909 1.033 -0.241
H 1.844 -0.628 -0.802
H -2.978 -0.108 -2.811

12
transition state, 1.84 eV above the reactant
C 0.969 -1.033 1.150
C 0.415 -0.073 0.382
C 1.092 1.243 0.113
C -0.863 -0.279 -0.187
C -1.925 -0.439 -0.825
S -3.484 -0.605 -1.489
H 1.938 -0.882 1.605
H 0.457 -1.967 1.329
H 1.245 1.380 -0.958
H 0.474 2.069 0.463
H 2.057 1.289 0.614
H -1.778 -0.865 -1.904

12
product, -0.55 eV relative to the reactant
C 0.084 -0.526 1.401
C 0.248 -0.015 0.174
C 1.501 0.707 -0.230
C -0.776 -0.112 -0.878
C -2.002 -0.551 -0.683
S -3.440 -1.070 -0.411
H 0.859 -0.420 2.146
H -0.815 -1.056 1.682
H 1.985 0.198 -1.065
H 1.275 1.722 -0.556
H 2.203 0.756 0.598
H -0.524 0.204 -1.883

Bond lengths, start to saddle to product (Å; atoms in order): S6–H12 1.34, 1.78, 3.51; C4–H12 3.37, 2.03, 1.08